Calculated start, saddle point and product (electronic energies, gas phase; ±1.4 kcal/mol)

C=C=C=C1C[C@]2(C)C=N[C@H]12 → C=C=C=C1C=NC=C(C)C1 (ring opening)

19
reactant, positions in Å
C -2.70 3.37 1.19
C -1.88 2.40 0.83
C -1.10 1.46 0.49
C -0.31 0.47 0.14
C 1.17 0.18 0.33
C 0.96 -1.20 -0.38
C 1.50 -2.44 0.27
C 0.92 -1.04 -1.87
N -0.32 -0.73 -2.04
C -0.56 -0.85 -0.56
H -3.76 3.30 0.98
H -2.34 4.25 1.70
H 1.87 0.86 -0.14
H 1.43 0.06 1.38
H 2.59 -2.46 0.22
H 1.21 -2.48 1.32
H 1.13 -3.34 -0.23
H 1.68 -1.07 -2.65
H -1.41 -1.47 -0.28

19
transition state, 28.6 kcal/mol above the reactant
C -2.67 2.83 2.01
C -1.91 2.06 1.24
C -1.20 1.35 0.48
C -0.43 0.54 -0.27
C 1.05 0.30 -0.04
C 1.10 -1.15 -0.48
C 1.77 -2.21 0.33
C 0.93 -1.22 -1.95
N -0.21 -0.79 -2.35
C -0.93 -0.47 -1.13
H -3.75 2.79 1.94
H -2.23 3.50 2.72
H 1.71 0.96 -0.60
H 1.28 0.41 1.02
H 2.86 -2.12 0.25
H 1.50 -2.12 1.38
H 1.49 -3.20 -0.02
H 1.72 -1.47 -2.66
H -1.99 -0.70 -1.15

19
product, -38.8 kcal/mol relative to the reactant
C -2.67 3.11 1.78
C -1.99 2.18 1.14
C -1.34 1.29 0.52
C -0.65 0.34 -0.12
C 0.71 -0.11 0.34
C 1.23 -1.28 -0.46
C 2.55 -1.84 -0.04
C 0.54 -1.76 -1.50
N -0.69 -1.26 -1.95
C -1.23 -0.29 -1.30
H -3.64 3.43 1.44
H -2.26 3.57 2.67
H 1.42 0.72 0.26
H 0.69 -0.38 1.40
H 3.33 -1.07 -0.08
H 2.51 -2.20 0.99
H 2.85 -2.67 -0.68
H 0.92 -2.59 -2.07
H -2.19 0.08 -1.64

Bond lengths, start to saddle to product (Å; atoms in order): C6-C10 1.57, 2.24, 2.78